Isomers, calculated energies in eV (electronic energies, gas phase; best shapes found)

| isomer | energy |
|---|---|
| COC(C(C)=O)C(C)C | 0.00 |
| COCC(C)CC(C)=O | 0.03 ± 0.02 |
| CO[C@@H]1[C@H](C)C[C@@]1(C)O | 0.65 ± 0.02 |

---

| isomer | energy |
|---|---|
| C=C1NC=NN=C1ON | 0.00 |
| C=C/C(=N\N=C=N)ON | 0.89 ± 0.03 |
| C=C1N2N=CNC12ON | 1.77 ± 0.03 |
| C=C=C(/N=N\C=N)ON | 2.71 ± 0.03 |
| NOC1=C2CNC=NN21 | 3.25 ± 0.03 |

---

| isomer | energy |
|---|---|
| CC(F)(F)OB(O)O | 0.00 |
| OB(O)OCC(F)F | 0.77 ± 0.02 |
| OB(O)OC(F)CF | 0.82 ± 0.02 |

---

| isomer | energy |
|---|---|
| CCCC(S)BO | 0.00 |
| CCCC1[BH2-][S+]1O | 2.27 ± 0.02 |
| CCCCB[SH]=O | 2.71 ± 0.02 |

---

| isomer | energy |
|---|---|
| CC(=S)N1[C@H]2C[C@](C)(C2)[C@@H]1O | 0.00 |
| C=C/C=C(/C)C(O)NC(C)=S | 0.08 ± 0.03 |
| CC(=S)N[C@H]1O[C@H]2C[C@]1(C)C2 | 0.35 ± 0.03 |
| CC(=S)N[C@@H](O)[C@@]1(C)C=CC1 | 0.46 ± 0.03 |
| C/C(S)=N\[C@@H](O)[C@@]1(C)C=CC1 | 1.17 ± 0.03 |

---

| isomer | energy |
|---|---|
| CNC1=C(C)BC1 | 0.00 |
| C/N=C1/CBC1C | 0.62 ± 0.02 |
| BC/C(C=C)=N/C | 0.71 ± 0.02 |
| C/C=B/C/C=N/C | 0.96 ± 0.02 |

---

| isomer | energy |
|---|---|
| CC(=S)[C@@]1([SiH2]F)C[C@H](N)S1 | 0.00 |
| CC(=S)C(S)(/C=C/N)[SiH2]F | 0.11 ± 0.03 |
| CC(=S)C(S)(CC=N)[SiH2]F | 0.23 ± 0.03 |
| C[C@@]1(S)[C@H](C=N)[C@@]1(S)[SiH2]F | 0.61 ± 0.03 |
| C[C@@]1(S)[C@H](C=N)[C@]1(S)[SiH2]F | 0.63 ± 0.03 |

---

| isomer | energy |
|---|---|
| CN/C=N/[C@@H]1CC[Si@@](C)(Br)C1 | 0.00 |
| CN/C=N/[C@H]1C[Si@](C)(CBr)C1 | 2.09 ± 0.03 |
| CN/C=N/C(C)/C=[Si](/C)CBr | 3.25 ± 0.03 |
| C=[Si](CBr)CC(C)/N=C/NC | 3.26 ± 0.03 |

---

| isomer | energy |
|---|---|
| O[C@@H]1NC=CO[SiH2][C@@H]1O | 0.00 |
| O[C@@H]1N=CCO[SiH2][C@@H]1O | 0.21 ± 0.03 |
| O[C@H]1C=N[C@H]([C@@H](O)[SiH3])O1 | 1.28 ± 0.03 |
| O/C=C\N=C(/O)C(O)[SiH3] | 1.28 ± 0.03 |
| O=C/C=N\[C@@H](O)[C@@H](O)[SiH3] | 1.85 ± 0.03 |
| O/C(=N/[C@H]1CO1)[C@@H](O)[SiH3] | 2.05 ± 0.03 |

---

| isomer | energy |
|---|---|
| C=C(O)C1(C(C)C)OC1=C | 0.00 |
| C#CO/C(=C(/C)O)C(C)C | 0.64 ± 0.02 |
| C/C(O)=C1/O[C]CCC1C | 0.72 ± 0.02 |